Easiest reactions found, calculated (gas phase, no zero-point energy; relative to separate molecules; products apart, ions in contact; closed-shell steps only; machine-learned potential)

reactant: C=CN[C@](C)(C=C)[C@H](F)CF
product: C/C(=C\CCC=N)C(F)CF
barrier: 42.4 ± 0.8 kcal/mol
reaction energy: -7.9 ± 0.8 kcal/mol

reactant: C=CN[C@](C)(C=C)[C@H](F)CF
product: [CH-]=C[NH2+][C@](C)(C=C)[C@H](F)CF
barrier: 73.5 ± 0.8 kcal/mol
reaction energy: 68.9 ± 0.8 kcal/mol

reactant: C=CN[C@](C)(C=C)[C@H](F)CF
product: C=CN1[C@H](C)[C@]1(C)[C@H](F)CF
barrier: 74.2 ± 0.8 kcal/mol
reaction energy: 8.6 ± 0.8 kcal/mol

reactant: C=CN[C@](C)(C=C)[C@H](F)CF
product: C=C/N=C(/C)C=C.FCCF
barrier: 104.5 ± 0.8 kcal/mol
reaction energy: 16.9 ± 0.8 kcal/mol

---

reactant: CNC(=S)CS
product: CNC1(S)CS1
barrier: 32.5 ± 0.4 kcal/mol
reaction energy: 21.0 ± 0.4 kcal/mol

reactant: CNC(=S)CS
product: C/N=C(/S)CS
barrier: 41.6 ± 0.4 kcal/mol
reaction energy: 16.6 ± 0.4 kcal/mol

reactant: CNC(=S)CS
product: CN/C(S)=C\S
barrier: 54.0 ± 0.4 kcal/mol
reaction energy: 18.8 ± 0.4 kcal/mol

reactant: CNC(=S)CS
product: C=C(NC)SS
barrier: 68.9 ± 2.0 kcal/mol
reaction energy: 14.6 ± 0.4 kcal/mol

reactant: CNC(=S)CS
product: CSC(=N)CS
barrier: 70.4 ± 0.4 kcal/mol
reaction energy: 7.0 ± 0.4 kcal/mol

reactant: CNC(=S)CS
product: CN=C=S.CS
barrier: 90.6 ± 0.5 kcal/mol
reaction energy: 18.2 ± 0.4 kcal/mol

reactant: CNC(=S)CS
product: C=S.CNC=S
barrier: 99.6 ± 0.4 kcal/mol
reaction energy: 32.1 ± 0.4 kcal/mol

---

reactant: C=C1CCPO1.O=CCC(=S)Cl
product: CC1(S/C(Cl)=C\C=O)CCPO1
barrier: 18.7 ± 0.8 kcal/mol
reaction energy: -21.4 ± 0.8 kcal/mol

reactant: C=C1CCPO1.O=CCC(=S)Cl
product: O=C1CCPOC(CC(=S)Cl)C1
barrier: 45.4 ± 0.9 kcal/mol
reaction energy: -25.9 ± 0.8 kcal/mol

---

reactant: CON=C=C=C(N)C1CC1
product: CONC#CC(=N)C1CC1
barrier: 44.1 ± 0.7 kcal/mol
reaction energy: 6.0 ± 0.7 kcal/mol

reactant: CON=C=C=C(N)C1CC1
product: C=C/C=C(/N)C=C=NOC
barrier: 51.0 ± 2.1 kcal/mol
reaction energy: -17.4 ± 0.7 kcal/mol

---

reactant: C=C/C(C)=C\CONC
product: C/C=C(C)\C=C/ONC
barrier: 38.9 ± 0.7 kcal/mol
reaction energy: -3.8 ± 0.6 kcal/mol

reactant: C=C/C(C)=C\CONC
product: C=C/C(C)=C\C[NH+](C)[O-]
barrier: 40.0 ± 0.6 kcal/mol
reaction energy: 9.6 ± 0.6 kcal/mol

reactant: C=C/C(C)=C\CONC
product: CNOCC1CC=C1C
barrier: 46.0 ± 0.7 kcal/mol
reaction energy: 6.9 ± 0.6 kcal/mol

reactant: C=C/C(C)=C\CONC
product: C=C/C(C)=C\CO.C=N
barrier: 58.9 ± 0.6 kcal/mol
reaction energy: -17.7 ± 0.6 kcal/mol

---

reactant: CCN(S)[C@H](O)[C@@H](C)SC
product: CCNS.CSC(C)C=O
barrier: 47.1 ± 0.7 kcal/mol
reaction energy: 13.3 ± 0.7 kcal/mol

reactant: CCN(S)[C@H](O)[C@@H](C)SC
product: C/C=N\[C@H](O)[C@@H](C)SC.S
barrier: 68.6 ± 2.1 kcal/mol
reaction energy: 6.4 ± 0.7 kcal/mol

reactant: CCN(S)[C@H](O)[C@@H](C)SC
product: CCNS.CS/C(C)=C/O
barrier: 71.5 ± 0.7 kcal/mol
reaction energy: 21.3 ± 0.7 kcal/mol

reactant: CCN(S)[C@H](O)[C@@H](C)SC
product: CCN(S)C=O.CCSC
barrier: 75.1 ± 0.7 kcal/mol
reaction energy: 1.3 ± 0.7 kcal/mol

reactant: CCN(S)[C@H](O)[C@@H](C)SC
product: C=C.CS[C@H](C)[C@@H](O)NS
barrier: 79.1 ± 0.7 kcal/mol
reaction energy: 20.1 ± 0.7 kcal/mol

---

reactant: N#CN=C=CN.O=CNC(=O)F
product: N#CN/C(=C\N)O/C=N/C(=O)F
barrier: 8.3 ± 0.8 kcal/mol
reaction energy: -16.3 ± 0.8 kcal/mol

reactant: N#CN=C=CN.O=CNC(=O)F
product: N#CNC(C=N)C(=O)NC(=O)F
barrier: 28.7 ± 0.8 kcal/mol
reaction energy: -40.8 ± 0.8 kcal/mol

reactant: N#CN=C=CN.O=CNC(=O)F
product: N#CN=C=CNC(O)NC(=O)F
barrier: 37.9 ± 0.8 kcal/mol
reaction energy: -5.2 ± 0.8 kcal/mol

reactant: N#CN=C=CN.O=CNC(=O)F
product: N#C/N=C(/CN)O/C(F)=N/C=O
barrier: 42.1 ± 0.8 kcal/mol
reaction energy: -6.4 ± 0.8 kcal/mol

---

reactant: C[C@H]1N[C@](S)(Br)[Si@](C)(F)O1
product: Br.C[C@H]1NC(=S)[Si@](C)(F)O1
barrier: 14.8 ± 0.7 kcal/mol
reaction energy: 2.2 ± 0.7 kcal/mol

reactant: C[C@H]1N[C@](S)(Br)[Si@](C)(F)O1
product: C[C@H]1[NH+]=C(S)[Si@](C)(F)O1.[Br-]
barrier: 15.0 ± 0.7 kcal/mol
reaction energy: -6.3 ± 0.7 kcal/mol

reactant: C[C@H]1N[C@](S)(Br)[Si@](C)(F)O1
product: Br.C[C@H]1N=C(S)[Si@](C)(F)O1
barrier: 16.2 ± 0.7 kcal/mol
reaction energy: 8.1 ± 0.7 kcal/mol

reactant: C[C@H]1N[C@](S)(Br)[Si@](C)(F)O1
product: C[C@H]1N=C(Br)[Si@](C)(F)O1.S
barrier: 45.4 ± 0.7 kcal/mol
reaction energy: 12.3 ± 0.7 kcal/mol

reactant: C[C@H]1N[C@](S)(Br)[Si@](C)(F)O1
product: C=CN[C@](S)(Br)[Si@@](C)(O)F
barrier: 47.8 ± 0.7 kcal/mol
reaction energy: 6.2 ± 0.7 kcal/mol

---

reactant: C/C(=C/CN)C1(N)CN1
product: C=[NH+][C-](N)/C(C)=C\CN
barrier: 47.7 ± 0.6 kcal/mol
reaction energy: 9.7 ± 0.7 kcal/mol

---

reactant: CC(O)OP.CN1CC1=O
product: CC(O)O[PH2]1C(=O)CN1C
barrier: 8.6 ± 0.7 kcal/mol
reaction energy: -26.8 ± 0.7 kcal/mol

---

reactant: CC1=C(Br)[SiH2]1.NB1CCN1
product: Br.CC#C[SiH2]NB1CCN1
barrier: 15.4 ± 0.7 kcal/mol
reaction energy: -33.4 ± 0.8 kcal/mol

reactant: CC1=C(Br)[SiH2]1.NB1CCN1
product: C[C@]1(NB2CCN2)[SiH2][C@@H]1Br
barrier: 50.0 ± 0.7 kcal/mol
reaction energy: -14.3 ± 0.7 kcal/mol

---

reactant: CC(P)(Cl)CN.COCC(F)=S
product: COCC1(F)S[PH2]1C(C)(Cl)CN
barrier: 10.9 ± 0.8 kcal/mol
reaction energy: 2.0 ± 0.8 kcal/mol

reactant: CC(P)(Cl)CN.COCC(F)=S
product: COC.NCC(P)(Cl)CC(F)=S
barrier: 82.6 ± 0.9 kcal/mol
reaction energy: 3.2 ± 0.8 kcal/mol